Loss of methanol, calculated barrier (gas phase, no zero-point energy; closed-shell steps only)

(barrier; kcal/mol)
COC1(O)OCCO1>>CO.O=C1OCCO1  38.7 ± 0.3
C=C(C)C(CCl)(OC)OC>>C=C(C)/C(=C/Cl)OC.CO  68.0 ± 0.7
CO[C@@H](O)C[C@@](C)(N)Cl>>CC(N)(Cl)CC=O.CO  46.6 ± 0.6
CO[C@@](C)(N)[C@H]1C[C@@H]1C>>CC(=N)[C@H]1C[C@@H]1C.CO  51.1 ± 0.6
CP(C=N)C(O)CO>>CO.CP(C=N)C=O  88.1 ± 0.6
CO[C@@H]1[C@H](C)CCN1N>>CC1C=[N+]([NH-])CC1.CO  42.9 ± 0.6
C=C=CC(C)(OC)OC>>C#C/C=C(\C)OC.CO  67.2 ± 0.4
CON/C(C)=C(/C)N>>CC(=N)C(C)=N.CO  17.6 ± 0.6
CCOC[C@@]1(OC)C[C@H]1C>>CCO/C=C1\CC1C.CO  79.7 ± 0.4
CCC(=C=O)C(S)(OC)SC>>CCC(=C=O)C(=S)SC.CO  34.1 ± 0.8
CO[C@@H](O)[C@H](O)C(=O)O>>CO.O=CC(O)C(=O)O  48.3 ± 0.4
CO/C(C)=C(\F)CN>>C=C=C(F)CN.CO  80.1 ± 0.6